Isomers by computed energy, kcal/mol (electronic energies, gas phase; best shapes found; ±0.6 kcal/mol)

O=[N+]1OC[C@]2(O)CC[C@H]12 < C=CCC(C=[OH+])[N+](=O)[O-] < O=[N+]([O-])[C@H]1CC[C@@]12C[OH+]2
0.0, 10.1, 27.9